Isomers, calculated energies in kcal/mol (gas phase, no zero-point energy; best shapes found)

| isomer | energy |
|---|---|
| CC(C)(CO)CCC(=O)F | 0.0 |
| C[C@]1(CO)CC[C@@H](F)OC1 | 10.1 ± 0.7 |
| CC(C=O)(CO)CCCF | 21.5 ± 0.7 |

---

| isomer | energy |
|---|---|
| CC(=N)N(C)C(=C=O)C(=O)O | 0.0 |
| CC(=N)N(C)OC(O)=C=C=O | 63.1 ± 0.8 |
| C=C(N)N(C)OC(O)=C=C=O | 71.5 ± 0.8 |

---

| isomer | energy |
|---|---|
| FC(/C=C\CCl)=N/Cl | 0.0 |
| FC1=N[C@H]1[C@H](Cl)CCl | 5.1 ± 0.6 |
| FC1=NC1CC(Cl)Cl | 6.3 ± 0.6 |
| F/C(=N/Cl)[C@H]1C[C@H]1Cl | 7.2 ± 0.6 |

---

| isomer | energy |
|---|---|
| CC(=O)[C@H]1C=NC[C@H]1C | 0.0 |
| CC(=O)CC1C=CCN1 | 6.8 ± 0.6 |
| C=CCC(C=N)C(C)=O | 15.3 ± 0.6 |
| C=CCN/C=C/C(C)=O | 15.7 ± 0.6 |
| C=CC/N=C/CC(C)=O | 19.8 ± 0.6 |
| C=CCN/C=C/C(=C)O | 30.6 ± 0.7 |
| C=C[C@H]1N[C@@H]1/C=C(\C)O | 38.7 ± 0.6 |

---

| isomer | energy |
|---|---|
| Cc1ccnnc1Cl | 0.0 |
| C=C1CC=NN=C1Cl | 26.4 ± 0.6 |
| C=C1C=CN=NC1Cl | 34.5 ± 0.6 |
| C=C1C=CN2NC12Cl | 44.2 ± 0.6 |
| C=C1C[C]NN=C1Cl | 55.2 ± 0.6 |
| Cl[C@]12C[C@]13C[C@@H]3N=N2 | 73.4 ± 0.6 |
| ClC1=C2CC=NN1C2 | 99.5 ± 0.6 |
| ClC1=C2CC=[N+](C2)[N-]1 | 114.2 ± 2.1 |

---

| isomer | energy |
|---|---|
| CCC(C)C(=O)OC | 0.0 |
| C=C(CC)C(O)OC | 29.6 ± 0.3 |
| C=C(C)C(OC)OC | 39.8 ± 0.3 |
| CO/C=C(/C)COC | 46.4 ± 0.3 |

---

| isomer | energy |
|---|---|
| CC1(Br)CCCC1=O | 0.0 |
| C[C@H]1C(=O)CC[C@H]1Br | 0.5 ± 0.6 |
| C[C@@H]1C[C@H](Br)CC1=O | 1.2 ± 0.6 |
| CC1=C(O)CCC1Br | 7.2 ± 0.6 |
| C[C@H]1C(O)=CC[C@H]1Br | 12.8 ± 0.6 |
| CCC(Br)C(C)=C=O | 22.4 ± 0.6 |
| C=CC(Br)CCC=O | 24.8 ± 0.6 |
| C[C@@H]1[C@H](Br)C[C@H]1C=O | 26.7 ± 0.6 |

---

| isomer | energy |
|---|---|
| CP(C)C1CC=C(C(F)F)NC1 | 0.0 |
| C[C@H]1[C@@H](C(F)F)N=C[C@H]1P(C)C | 0.7 ± 0.8 |
| CP(C)C[C@H]1C=C[C@@H](C(F)F)N1 | 6.2 ± 0.8 |
| CP(C)C(C=N)C/C=C/C(F)F | 14.7 ± 0.8 |
| CP(C)C(C=N)C/C=C\C(F)F | 15.8 ± 0.8 |
| C=CC(/N=C/CP(C)C)C(F)F | 17.2 ± 0.8 |
| C=CC(N/C=C/P(C)C)C(F)F | 19.2 ± 0.8 |

---

| isomer | energy |
|---|---|
| N=CC1=CCC1 | 0.0 |
| C=C1[CH-][NH+]=CC1 | 11.1 ± 0.4 |
| C1=NCC12CC2 | 14.2 ± 0.4 |
| C1=C2CCC2N1 | 38.1 ± 0.4 |

---

| isomer | energy |
|---|---|
| CC1(N)NCCCO1 | 0.0 |
| CC(=N)NCCCO | 2.4 ± 0.6 |
| CC(=N)OCCCN | 3.7 ± 0.6 |